Calculated relative energies of isomers, kJ/mol (gas phase, no zero-point energy; best shapes found; machine-learned potential, ±3 kJ/mol)

CC1(C)OCC(CBr)C1=S  0
C[C@@H]1COC[C@H](CBr)C1=S  11
CC1=C(S)C(CBr)COC1  15
C=C(C)C(=S)C(CO)CBr  59
C=C(C)[C@@H]1SOC[C@@H]1CBr  84
C=C(C)[C@@]1(S)OC[C@H]1CBr  102